Lowest calculated barriers found (gas phase, electronic energies; reactants and products apart; closed-shell steps only; from a machine-learned potential)

# CCCOCC(=O)N(C)N
1. C=NC(=O)COCCC.N; barrier 69.3 ± 0.7 kcal/mol; energy change 1.5 ± 0.7 kcal/mol

# C1=C2CC2=CS1.NNCOCS
1. NNCOCSC1SCC2=C1C2; barrier 32.5 ± 0.9 kcal/mol; energy change -11.8 ± 0.8 kcal/mol

# C=C1CCCC(F)(CC)C1
1. C=C1CCC/C(=C/C)C1.F; barrier 61.7 ± 0.7 kcal/mol; energy change 17.4 ± 0.7 kcal/mol
2. C=CC(F)(CC)CC(=C)C; barrier 71.9 ± 0.7 kcal/mol; energy change 23.0 ± 0.7 kcal/mol
3. C=C(C)CCC/C(F)=C/C; barrier 72.1 ± 0.7 kcal/mol; energy change 22.3 ± 0.7 kcal/mol
4. CC[C@@]1(F)C[C@]2(C)CC[C@@H]21; barrier 105.5 ± 0.8 kcal/mol; energy change 27.7 ± 0.7 kcal/mol

# C=C(N)C(=N)N.[SiH3]/C=C/C=S
1. C=C(N)C(=N)NC([SiH3])CC=S; barrier 32.8 ± 0.8 kcal/mol; energy change -13.4 ± 0.8 kcal/mol
2. CC(N)(SC=C=C[SiH3])C(=N)N; barrier 34.0 ± 0.8 kcal/mol; energy change -5.6 ± 0.8 kcal/mol
3. N=C(N)C(=N)CS/C=C/C[SiH3]; barrier 40.4 ± 0.8 kcal/mol; energy change -23.0 ± 0.8 kcal/mol
4. C=C(N)C(=N)NC(C=S)C[SiH3]; barrier 42.4 ± 0.8 kcal/mol; energy change -13.7 ± 0.8 kcal/mol

# C=C=C1C[C@@H](N)[C@H]1CO
1. C=CC1=CC(N)C1.C=O; barrier 48.1 ± 0.6 kcal/mol; energy change 9.7 ± 0.6 kcal/mol
2. CC#CCC(N)/C=C/O; barrier 53.7 ± 0.6 kcal/mol; energy change -6.7 ± 0.6 kcal/mol
3. C=C1OC[C@@H]2[C@H](N)C[C@@H]12; barrier 81.7 ± 0.6 kcal/mol; energy change 1.2 ± 0.7 kcal/mol
4. C=C=C(CC=N)CCO; barrier 90.0 ± 0.7 kcal/mol; energy change -5.5 ± 0.6 kcal/mol

# C=NC(C)CCN
1. CNC(C)CC=N; barrier 47.6 ± 0.5 kcal/mol; energy change -1.0 ± 0.5 kcal/mol
2. CC1CCNCN1; barrier 49.4 ± 0.5 kcal/mol; energy change -12.6 ± 0.5 kcal/mol

# C=CC1(C)OCCC1=C
1. C=C(CC=O)/C(C)=C\C; barrier 50.1 ± 0.4 kcal/mol; energy change -1.5 ± 0.4 kcal/mol
2. C=CC(=C)C(=C)CCO; barrier 65.4 ± 0.4 kcal/mol; energy change 9.9 ± 0.4 kcal/mol
3. C=C1C[C@@H]2O[C@@]1(C)[C@H]2C; barrier 66.8 ± 2.0 kcal/mol; energy change 7.0 ± 0.4 kcal/mol
4. CC12CCCC1=CCO2; barrier 68.1 ± 0.4 kcal/mol; energy change -13.0 ± 0.4 kcal/mol
5. C=C/C(C)=C(/C)CC=O; barrier 71.6 ± 2.0 kcal/mol; energy change -2.1 ± 0.4 kcal/mol
6. C=C/C(C)=C(\C)CC=O; barrier 72.3 ± 2.0 kcal/mol; energy change -2.8 ± 0.4 kcal/mol
7. C=C=C(C)C(=C)CCO; barrier 75.0 ± 0.4 kcal/mol; energy change 17.2 ± 0.4 kcal/mol

# C=C(O)/C(=C/Cl)OC
1. COC1=C(O)CC1Cl; barrier 37.1 ± 0.6 kcal/mol; energy change 4.6 ± 0.6 kcal/mol
2. CO/C(=C\Cl)C(C)=O; barrier 57.9 ± 0.6 kcal/mol; energy change -9.7 ± 0.6 kcal/mol
3. C=O.CC(O)=C=CCl; barrier 66.5 ± 0.6 kcal/mol; energy change 25.3 ± 0.6 kcal/mol
4. C=C(O)C(=O)C(C)Cl; barrier 78.3 ± 0.6 kcal/mol; energy change -27.4 ± 0.6 kcal/mol